Calculated reactions, lowest barriers found (gas phase, electronic energies; products apart)

{"reactant": "CBC(=C=O)CC", "reactions_kcal_mol": [{"product": "C/B=C(\\C=O)CC", "barrier": 31.9, "reaction_energy": 23.4, "error": 0.5, "type": "[1,3] hydrogen shift"}, {"product": "C=C.CBC#CO", "barrier": 71.6, "reaction_energy": 61.2, "error": 0.5, "type": "loss of ethylene"}, {"product": "CB/C(C=O)=C\\C", "barrier": 73.2, "reaction_energy": 11.7, "error": 0.5, "type": "[1,3] hydrogen shift"}, {"product": "CBC1(C=O)CC1", "barrier": 73.3, "reaction_energy": 16.5, "error": 2.1}, {"product": "CCC1BCC1=O", "barrier": 83.4, "reaction_energy": 20.7, "error": 0.5}, {"product": "CBC1CCC1=O", "barrier": 90.2, "reaction_energy": 14.7, "error": 0.5}]}

{"reactant": "C#C/C(=C/C)CNC", "reactions_kcal_mol": [{"product": "C#C[C-](C=C)C[NH2+]C", "barrier": 43.5, "reaction_energy": 41.6, "error": 0.6, "type": "[1,5] hydrogen shift"}, {"product": "C=C1/C(=C/C)CN1C", "barrier": 72.3, "reaction_energy": -10.5, "error": 0.6}]}

{"reactant": "O=C1OC2CCOB12", "reactions_kcal_mol": [{"product": "[O+]#C[B-]12OCCC1O2", "barrier": 6.2, "reaction_energy": -5.5, "error": 0.6, "type": "[1,2] shift of a group"}, {"product": "O=CB1CCO1.[C-]#[O+]", "barrier": 39.2, "reaction_energy": 6.4, "error": 0.6, "type": "loss of carbon monoxide"}]}